Computed reactions, easiest found (gas phase, no zero-point energy; products apart; ±2 kJ/mol)

Reactions of Nc1noc(=O)o1

| product | reaction energy (kJ/mol) | barrier (kJ/mol) |
|---|---|---|
| NC(=O)N1OC1=O | 98 | 197 |
| N=c1[nH]oc(=O)o1 | 49 | 272 |
| N#CN.O=C1OO1 | 293 | 314 |